Calculated relative energies of isomers, eV (gas phase, electronic energies; best shapes found)

CC1(CCl)OCC(=N)C1=S < COC(C)(Cl)CC(=S)C#N < COC(C)(CCl)C(=S)C#N
0.00, 0.25 ± 0.03, 0.55 ± 0.03

C=C/C=C(Br)/N=C/CC < C=CC/C(Br)=N/C=C/C < C=C/C=C(\Br)N/C=C/C
0.00, 0.02 ± 0.03, 0.30 ± 0.03

C1=NCPC1 < C1=CPCN1 < C1=PCNC1 < C=PCC=N < CP1C=NC1 < C1NC2CP12 < CP1=CNC=1
0.00, 0.19 ± 0.02, 0.37 ± 0.02, 0.72 ± 0.02, 0.79 ± 0.02, 1.05 ± 0.02, 2.20 ± 0.02

CC(Br)N(C=O)C(=O)CCl < CC(Br)O/C(CCl)=N/C=O < C[C@H](Br)O[C@@]1(Cl)COC=N1 < CC(Br)OC(=C/Cl)/N=C\O
0.00, 0.68 ± 0.03, 0.76 ± 0.03, 1.16 ± 0.03